Isomers by computed energy, kJ/mol (gas phase, electronic energies; best shapes found)

| isomer | energy |
|---|---|
| CC(O)NOC(=O)F | 0 |
| C[C@@H]1NO[C@](O)(F)O1 | 4 ± 2 |
| C[C@@H]1NO[C@@](O)(F)O1 | 7 ± 2 |

| isomer | energy |
|---|---|
| C1=C2CCCC=C2SC1 | 0 |
| C=C1C2=CCCC1CS2 | 176 ± 3 |
| CC1=C2C=CCC1CS2 | 250 ± 3 |

| isomer | energy |
|---|---|
| CCOC(C)(C)C=O | 0 |
| CC(C)OCCC=O | 11 ± 1 |
| C=COC(C)(C)CO | 37 ± 1 |

| isomer | energy |
|---|---|
| [C-]#[N+]C(=C=N)N=O | 0 |
| O=NC1=CN=C=N1 | 42 ± 9 |
| O=NC1=C=[NH+][C-]=N1 | 168 ± 9 |

| isomer | energy |
|---|---|
| C=C/C=C(\C)C(C)Br | 0 |
| C/C=C(C)\C=C/CBr | 15 ± 2 |
| C=C(/C=C\C)C(C)Br | 17 ± 2 |

| isomer | energy |
|---|---|
| [C-]#CCCNO | 0 |
| [CH-]=C=CCNO | 7 ± 2 |
| [C-]1=CONCC1 | 13 ± 2 |
| [CH-]=C1CCNO1 | 15 ± 2 |
| C#CCCN[O-] | 16 ± 2 |
| C#CCC[N-]O | 61 ± 2 |